Addition, calculated reaction energy and barrier (gas phase, electronic energies; relative to separate molecules; ±0.8 kcal/mol)

(reaction energy, barrier; kcal/mol)
C=C(Br)N(C)C.CN(S)C(O)=S → CN(S)C(=O)SCC(Br)N(C)C: -32.9, 25.8
CB(N)NS.FC1=NCC1S → CB(N)NS[C@]1(F)NC[C@H]1S: -25.2, 27.1
C=C1C=CN=N1.C=NCC(=S)Cl → C=C1[N-]N=CC1[N+](=C)CC(=S)Cl: +26.3, 28.2
NC(=S)Cl.OP1=CC=1 → N=C(Cl)SC1CP1O: -24.5, 33.5
N#CCCCN.[PH2]#[N+]/C=C/[S-] → N=C(CCCN)C(C=S)N=P: +4.9, 34.4
C/N=C(\C)ON.NCC1=CCS1 → CN[C@](C)(ON)[C@@H]1CS/C1=C/N: -18.4, 37.6